Isomers by computed energy, kcal/mol (gas phase, electronic energies; best shapes found; ±0.6 kcal/mol)

CC(C)C[SiH](C)Cl < CCC(Cl)C[SiH2]C < C[SiH2]CC(C)CCl
0.0, 38.6, 40.4

C[C@@H]1C(=O)OC(=N)[C@@H]1N < CC1=C(O)N=C(O)C1N < CC1=C(O)OC(=N)C1N < CC(=C=O)C(N)C(=N)O < C=C1C(=O)[C@@](N)(O)[C@@H]1N
0.0, 15.6, 21.1, 26.9, 39.7

CSC1(S)CCCC1 < CCCCC(=S)SC < CCC/C=C(\S)SC < CS[C@@]1(S)CC[C@@H]1C < [CH2-][SH+]C(=S)CCCC
0.0, 2.4, 13.6, 16.6, 67.8

CN1NC(N)=CC1(C)O < CN1[NH2+]C([NH-])=CC1(C)O < CN1[N-]C([NH3+])=CC1(C)O
0.0, 35.8, 47.5

C=C1OCSC12BN2 < B=NC(=C=C)SCO < C#CC1(SCO)BN1 < C#C/C([BH-]=N)=[S+]/CO
0.0, 9.2, 26.0, 42.5

C[C@@H]1C(=N)CN[C@@H]1C < C[C@@H]1C(N)=CN[C@@H]1C < CCC(C)NC=C=N
0.0, 2.4, 29.4

CC(=O)NC#N < N=C1CC(=O)N1 < NC1=NC(=O)C1 < NC1=CC(=O)N1 < N=C1CC(O)=N1
0.0, 6.5, 10.7, 22.2, 24.4

CCO/C([SiH3])=C(/C)[SiH3] < CCO[C@@]1([SiH3])C[C@H]1[SiH3] < CCOC(=[SiH2])C(C)[SiH3]
0.0, 7.9, 18.1

CC(=O)OCC(C)OC(C)=O < CC(=O)CC(CO)OC(C)=O < C=C(O)OCC(C)OC(C)=O < C=C(O)OC(C)COC(C)=O
0.0, 12.7, 26.9, 27.5

C=CSC1=NN=C(N)CCN1 < C=CSC1=NNC(=N)CCN1 < C=CSC1=NCCC(N)N=N1 < C=CS/C(=N/N=C=N)NCC < C/C=[S+]\C1=NCCC(N)=N[N-]1 < C=C[SH+]C1=NCCC(N)=N[N-]1
0.0, 1.4, 18.3, 19.8, 35.1, 51.3